Computed activation energies (electronic energies, gas phase; closed-shell steps only; machine-learned potential)

**CS(=O)(=O)/C=C\C(O)Cc1ccccc1**

| product | barrier (kcal/mol) |
|---|---|
| CS1(=O)=CCC(O)(Cc2ccccc2)O1 | 61.7 ± 1.1 |
| CS1(=O)=CC2C(O)CC3(C=CC=CC23)O1 | 71.1 ± 1.1 |

* * *

**C=CC(O)Br**

| product | barrier (kcal/mol) |
|---|---|
| Br.C=CC=O | 24.9 ± 0.4 |
| O[C@H]1C[C@@H]1Br | 48.4 ± 0.4 |
| Br.C=C=CO | 48.9 ± 0.3 |
| Br.OC1C=C1 | 67.8 ± 0.4 |
| C[C@H]1O[C@H]1Br | 68.6 ± 0.3 |
| C=C=CBr.O | 83.9 ± 0.3 |